Computed barriers and reaction energies (electronic energies, gas phase; reactants and products apart; ±4 kJ/mol)

C1CS[C:3]2(C1)C(=[S:1])[O:2]2 → C1CS[C:3]2(C1)C(=[O:2])[S:1]2 ([1,3] shift of a group): broken O2-C3; formed S1-C3; barrier 12 kJ/mol; reaction energy -62 kJ/mol

S=[C:1]1[O:2][C:3]12CCC[S:4]2 → S=[C:1]1[C:3](=[O:2])CCC[S:4]1 (rearrangement): broken C1-O2, C3-S4; formed C1-S4; barrier 140 kJ/mol; reaction energy -79 kJ/mol

C=C(C)/[CH:1]=[O+]/[BH2-:2]C → C=C(C)[CH2:1]O[BH:2]C ([1,3] hydrogen shift): broken B2-H3; formed C1-H3; barrier 71 kJ/mol; reaction energy -161 kJ/mol

C[C-:3]1[S+:4]2O[C:5]12[OH:6].C[C:1](SC=N)=[O:2] → C[C@@:1](SC=N)([OH:2])[C@@:3]1(C)[S:4]O[C:5]1=[O:6] (two become one): broken S4-C5, O6-H7; formed C1-C3, O2-H7; barrier 40 kJ/mol; reaction energy -135 kJ/mol

C[C-]1[S+]2OC12[OH:3].C[C:1](=O)[S:2]C=N → C[C-]1[S+]2OC12[O:3][C:1](C)=O.N=C[SH:2] (exchange): broken C1-S2, O3-H4; formed C1-O3, S2-H4; barrier 158 kJ/mol; reaction energy -7 kJ/mol

CC(=O)SC=[NH:1].C[C-:2]1[S+:3]2O[C:4]12O → CC(=O)S/C=[N:1]\[C@@:4]1(O)O[S:3][C@@H:2]1C (two become one): broken N1-H5, S3-C4; formed N1-C4, H5-C2; barrier 190 kJ/mol; reaction energy -115 kJ/mol

C[C:1](SC#N)=[O:2].C[CH:3]1N=[CH:4]CN1 → C[C@@:1](SC#N)([OH:2])[C@H:4]1CN[C:3](C)=N1 (addition): broken C3-H5; formed C1-C4, O2-H5; barrier 184 kJ/mol; reaction energy -107 kJ/mol

CC1[N:4]=[CH:5][CH2:6][NH:7]1.C[C:1](=O)[S:2]C#[N:3] → C(=[S:2])=[NH:3].CC1[N:4]([C:1](C)=O)[CH2:5][CH:6]=[N:7]1 (exchange): broken C1-S2, C6-H8, N7-H9; formed C1-N4, N3-H9, C5-H8; barrier 214 kJ/mol; reaction energy -79 kJ/mol